Reactions found by calculation (gas phase, no zero-point energy; reactants and products apart)

C[C@@H]1C[C@@H:1](Br)[N:2]=C=[C:3]1S>>C[C@@H]1C[C@@H:1](Br)[C@:3]1(S)C#[N:2]
broken C1–N2; formed C1–C3
Ea = 24.9 ± 2.1 kcal/mol, ΔE -35.3 ± 0.7 kcal/mol

C[C@@H]1C[C@@H](Br)N=[C:1]=C1[SH:2]>>C[C@@H]1C[C@@H](Br)N=[CH:1]C1=[S:2]
broken S2–H3; formed C1–H3
Ea = 28.2 ± 2.1 kcal/mol, ΔE -41.3 ± 0.7 kcal/mol

C[C@@H]1C[C@@H:1]([Br:2])N=C=C1[SH:3]>>CC1C[CH:1]=[N+]=C=C1[S-:3].[BrH:2]
broken C1–Br2, S3–H4; formed Br2–H4
Ea = 34.6 ± 0.7 kcal/mol, ΔE +27.2 ± 0.7 kcal/mol

C[C@@H:1]1[CH2:2][C@@H:3](Br)N=C=[C:4]1S>>C[CH:1]=[CH2:2].S[C:4]#C/N=[CH:3]\Br
broken C1–C4, C2–C3
Ea = 47.2 ± 0.7 kcal/mol, ΔE +23.2 ± 0.6 kcal/mol

FC1=[C:1]2O[CH:2]12.OBC(F)[SH:3]>>OB[C@@H](F)[S:3][C@H:1]1O[CH:2]=C1F
broken C1–C2, S3–H4; formed C1–S3, C1–H4
Ea = 5.1 ± 0.7 kcal/mol, ΔE -75.3 ± 0.7 kcal/mol

C[C@H]1[C@@H:4]2CN[C@H:5]12.N#C[C@H]1C[C@@H]1[N:1]1[O:2][O:3]1>>C[C@H]1[C@@H:4]2CN[C@H:5]1[O:3]2.N#C[C@H]1C[C@@H]1[N:1]=[O:2]
broken N1–O3, O2–O3, C4–C5; formed O3–C4, O3–C5
Ea = 19.9 ± 1.0 kcal/mol, ΔE -95.8 ± 1.0 kcal/mol

CC1=[C:3](CCl)[S:4]1.O[CH:1]=[C:2]=C1CO1>>C[C-]1[C:3]2(CCl)/[C:2](=C3/CO3)[CH:1](O)[S+:4]12
formed C1–S4, C2–C3
Ea = 9.6 ± 0.8 kcal/mol, ΔE -13.9 ± 0.8 kcal/mol

C[C:4]1=[C:5](CCl)S1.OC=[C:1]=C1[CH2:2][O:3]1>>C[C@@:4]12S[C@:5]1(CCl)/[C:1](=C\O)C(=[O:3])[CH2:2]2
broken C2–O3; formed C1–C5, C2–C4
Ea = 20.4 ± 0.8 kcal/mol, ΔE -128.9 ± 0.8 kcal/mol

CCC[C:1](N)([OH:2])[S:3]N>>CCC[C:1](N)=[O:2].N[SH:3]
broken C1–S3, O2–H4; formed S3–H4
Ea = 33.1 ± 0.6 kcal/mol, ΔE +1.5 ± 0.6 kcal/mol

CCC[C:1](SN)([NH2:2])[OH:3]>>CCC[C:1](SN)=[O:3].[NH3:2]
broken C1–N2, O3–H4; formed N2–H4
Ea = 41.1 ± 0.6 kcal/mol, ΔE +1.0 ± 0.6 kcal/mol

CCC[C:1](SN)([NH2:2])[OH:3]>>CCC[C:1](SN)=[NH:2].[OH2:3]
broken C1–O3, N2–H4; formed O3–H4
Ea = 51.3 ± 0.6 kcal/mol, ΔE +8.0 ± 0.6 kcal/mol

CC[CH2:1][C:2](O)([NH2:3])[S:4]N>>CC/[CH:1]=[C:2](\O)[NH2:3].N[SH:4]
broken C1–H5, C2–S4, N3–H6; formed N3–H5, S4–H6
Ea = 74.5 ± 0.6 kcal/mol, ΔE +25.9 ± 0.6 kcal/mol

CC[CH2:1][C:2](N)(SN)[OH:3]>>CC[CH3:1].NS[C:2](N)=[O:3]
broken C1–C2, O3–H4; formed C1–H4
Ea = 85.6 ± 0.6 kcal/mol, ΔE -4.2 ± 0.6 kcal/mol

S=C[CH:1]1N=CC=C[O:2]1>>S=C/[CH:1]=N/C=C\C=[O:2]
broken C1–O2
Ea = 14.9 ± 0.6 kcal/mol, ΔE +4.8 ± 0.6 kcal/mol

C1=[N:3]C([CH:2]=[S:1])O[CH:4]=C1>>C1=C[C@@H:4]2O[C@H]3[C@@H:2]([S:1]2)[N:3]13
formed S1–C4, C2–N3
Ea = 15.4 ± 0.6 kcal/mol, ΔE +3.6 ± 0.6 kcal/mol

S=C[CH:1]1N=CC=C[O:2]1>>S=C/[CH:1]=N\C=C/C=[O:2]
broken C1–O2
Ea = 16.3 ± 0.6 kcal/mol, ΔE +5.7 ± 0.6 kcal/mol

S=C[CH:1]1N=[CH:2][CH:3]=[CH:4]O1>>S=C[C:1]1=N[C@@H:2]2[CH2:3][C@@H:4]2O1
broken C1–H5; formed C2–C4, C3–H5
Ea = 43.0 ± 0.6 kcal/mol, ΔE +2.9 ± 0.6 kcal/mol

S=C[CH:1]1N=CC=[CH:2]O1>>S=C[C:1]1=NC=C[CH2:2]O1
broken C1–H3; formed C2–H3
Ea = 46.3 ± 0.6 kcal/mol, ΔE -3.5 ± 0.6 kcal/mol

S=[CH:1]C1O[CH:3]=CC=[N:2]1>>S=[C:1]1C2O[CH2:3]C=C[N:2]21
broken C1–H4; formed C1–N2, C3–H4
Ea = 66.1 ± 0.6 kcal/mol, ΔE +22.4 ± 0.6 kcal/mol